Computed reactions, easiest found (gas phase, electronic energies; products apart; ±1.5 kJ/mol)

Reactions of C=C=C(O)C(C)OC=O
* C=C(OC=O)/C(O)=C/C, ΔE -59 kJ/mol, barrier 180 kJ/mol  ([3,3] sigmatropic shift)
* C=C1C(=O)[C@H](C)O[C@H]1O, ΔE -84 kJ/mol, barrier 190 kJ/mol
* C=C1C(=O)[C@H](C)O[C@@H]1O, ΔE -82 kJ/mol, barrier 192 kJ/mol
* C=C=C1O[C@H](O)O[C@H]1C, ΔE 27 kJ/mol, barrier 195 kJ/mol
* C=C=C(O)C=C.O=CO, ΔE 64 kJ/mol, barrier 196 kJ/mol  (loss of formic acid)
* C#C[C@]1(O)OCO[C@@H]1C, ΔE 59 kJ/mol, barrier 257 kJ/mol
* C=COC=O.CC#CO, ΔE 161 kJ/mol, barrier 263 kJ/mol
* C=C=C=O.CCOC=O, ΔE 87 kJ/mol, barrier 362 kJ/mol